Isomers by computed energy, kcal/mol (gas phase, electronic energies; best shapes found; machine-learned potential, ±0.2 kcal/mol)

CC(=O)C(=O)[O-]  0.0
C=C(O)C(=O)[O-]  1.1
C=C([O-])C(=O)O  6.1
[CH-]=C(O)C(=O)O  57.7
[O-]C1=C(O)OC1  74.6